Computed reactions, easiest found (electronic energies, gas phase; relative to separate molecules)

product, reaction energy, barrier (kcal/mol)

C=CC=C.C=NCC(C)(C)C
C=CC(C)C/N=C/C(C)(C)C	-26 ± 1	32 ± 1
C/C=C\C/C=N\CC(C)(C)C	-23 ± 1	54 ± 2

* * *

C#C/C=N/C.C=CC=C
C/N=C/C1=CCC=CC1	-64 ± 1	27 ± 1